Computed reactant, transition state and product (gas phase, no zero-point energy; machine-learned potential, ±3 kJ/mol)

CN[C@@H]1OC(Br)=C2C[C@H]1NO2 → CN[C@@H]1[C@H]2C[C@]1(C(=O)Br)ON2 ([1,3] shift of a group)

Start (Å)
C 1.7 1.8 1.4
N 1.0 1.4 0.2
C -0.0 0.5 0.3
O 0.5 -0.8 0.9
C -0.4 -1.7 0.7
Br -1.5 -2.3 2.1
C -0.7 -1.9 -0.6
C 0.0 -1.1 -1.6
C -0.7 0.2 -1.1
N -2.1 -0.3 -1.0
O -2.1 -1.8 -1.0
H 2.4 2.6 1.2
H 2.2 1.0 1.9
H 0.9 2.2 2.1
H 1.7 1.1 -0.5
H -0.7 0.9 1.0
H 1.1 -1.0 -1.4
H -0.2 -1.3 -2.6
H -0.6 1.1 -1.7
H -2.5 -0.1 -0.1

Saddle point (Å), 21 kJ/mol above the start
C 1.7 1.9 1.3
N 1.0 1.5 0.1
C -0.1 0.7 0.2
O 0.6 -1.1 1.1
C -0.4 -1.9 0.7
Br -1.6 -2.5 2.1
C -0.7 -2.0 -0.6
C 0.1 -1.1 -1.5
C -0.7 0.2 -1.1
N -2.1 -0.3 -0.9
O -2.0 -1.8 -1.0
H 2.3 2.7 1.1
H 2.2 1.1 1.8
H 0.9 2.3 2.0
H 1.5 1.4 -0.7
H -0.6 0.8 1.1
H 1.1 -1.1 -1.3
H -0.1 -1.3 -2.5
H -0.6 0.9 -1.8
H -2.4 -0.1 0.0

Product (Å), -133 kJ/mol from the start
C 0.1 1.8 1.8
N -0.5 1.4 0.6
C 0.4 0.4 -0.2
O 1.1 -2.7 1.0
C 0.2 -2.0 0.9
Br -1.2 -1.9 2.2
C -0.0 -1.1 -0.3
C 0.7 -1.1 -1.6
C 0.2 0.3 -1.7
N -1.3 0.0 -1.8
O -1.4 -1.0 -0.7
H 1.0 2.4 1.6
H 0.4 1.0 2.5
H -0.6 2.4 2.3
H -1.4 0.9 0.7
H 1.4 0.6 0.1
H 1.8 -1.1 -1.4
H 0.4 -1.9 -2.3
H 0.5 1.0 -2.4
H -1.8 0.8 -1.4

Changing bonds at start, saddle and product (Å; atoms numbered as listed): C3–O4 1.53, 2.16, 3.45; C3–C7 2.70, 2.92, 1.57